Lowest calculated barriers found (gas phase, electronic energies; reactants and products apart; closed-shell steps only)

Reactions of CCCC(C=N)CCC
1. C=N.CC/C=C/CCC; reaction energy 117 ± 3 kJ/mol   barrier 335 ± 9 kJ/mol
2. C#N.CCCCCCC; reaction energy 42 ± 3 kJ/mol   barrier 435 ± 9 kJ/mol  (loss of hydrogen cyanide)

Reactions of COC(C)(C=O)NCl
1. C/C(C=O)=N/Cl.CO; reaction energy 46 ± 2 kJ/mol   barrier 224 ± 2 kJ/mol  (loss of methanol)
2. C/C(=C\O)NCl.C=O; reaction energy 86 ± 2 kJ/mol   barrier 234 ± 2 kJ/mol  (loss of formaldehyde)
3. CNC(Cl)(C=O)OC; reaction energy -88 ± 2 kJ/mol   barrier 256 ± 2 kJ/mol
4. CC#N.CO.Cl.[C-]#[O+]; reaction energy -61 ± 2 kJ/mol   barrier 309 ± 2 kJ/mol

Reactions of CSCC(C)C
1. C=C(C)C.CS; reaction energy 88 ± 2 kJ/mol   barrier 293 ± 2 kJ/mol  (loss of methanethiol)
2. C=S.CC(C)C; reaction energy 106 ± 2 kJ/mol   barrier 325 ± 9 kJ/mol
3. C.CC(C)=CS; reaction energy 66 ± 2 kJ/mol   barrier 353 ± 9 kJ/mol  (loss of methane)
4. C.CC1CSC1; reaction energy 75 ± 2 kJ/mol   barrier 383 ± 9 kJ/mol  (loss of methane)
5. CCC(C)SC; reaction energy 1 ± 2 kJ/mol   barrier 403 ± 2 kJ/mol

Reactions of C=C(Cl)CO.CC(O)(Cl)CS
1. C[C@](Cl)(CO)O[C@@](C)(Cl)CS; reaction energy -64 ± 3 kJ/mol   barrier 210 ± 3 kJ/mol  (addition)
2. C[C@](Cl)(CS)OC[C@H](Cl)CO; reaction energy -54 ± 3 kJ/mol   barrier 238 ± 3 kJ/mol  (addition)

Reactions of S=CC1=CCOCC1
1. C=CC(=C)C=S.C=O; reaction energy 142 ± 2 kJ/mol   barrier 229 ± 3 kJ/mol  (retro-[4+2] cycloaddition)
2. C=C/C(C=S)=C\CO; reaction energy 68 ± 2 kJ/mol   barrier 316 ± 3 kJ/mol

Reactions of C[C@H](O/N=C\Cl)[C@@](C)(N)F
1. C=C(N)C(C)O/N=C\Cl.F; reaction energy 78 ± 3 kJ/mol   barrier 183 ± 3 kJ/mol  (loss of hydrogen fluoride)
2. C/C(N)=C(\C)O/N=C\Cl.F; reaction energy 80 ± 3 kJ/mol   barrier 185 ± 3 kJ/mol  (loss of hydrogen fluoride)
3. CC(=N)C(C)O/N=C\Cl.F; reaction energy 70 ± 3 kJ/mol   barrier 196 ± 3 kJ/mol  (loss of hydrogen fluoride)
4. C=CC(C)(N)F.O=NCCl; reaction energy 154 ± 3 kJ/mol   barrier 274 ± 3 kJ/mol
5. C[C@H](ON[C]Cl)[C@@](C)(N)F; reaction energy 152 ± 3 kJ/mol   barrier 303 ± 3 kJ/mol  ([1,2] hydrogen shift)